Easiest reactions found, calculated (gas phase, no zero-point energy; products apart; from a machine-learned potential)

Start: CCC1=C(C)C(F)(F)NC1
1. CCC1=C(C)C(F)=NC1.F; barrier 175 ± 3 kJ/mol; reaction energy +47 ± 3 kJ/mol  (loss of hydrogen fluoride)
2. CCc1c[nH]c(F)c1C.F; barrier 186 ± 3 kJ/mol; reaction energy +42 ± 3 kJ/mol  (loss of hydrogen fluoride)
3. C=C(CC)C(C)(F)C(=N)F; barrier 313 ± 3 kJ/mol; reaction energy +72 ± 3 kJ/mol
4. CCC1=C(C)C(F)(F)[NH2+][CH-]1; barrier 336 ± 3 kJ/mol; reaction energy +229 ± 3 kJ/mol  ([1,2] hydrogen shift)
5. C.C=C1CNC(F)(F)C1=C; barrier 346 ± 9 kJ/mol; reaction energy +112 ± 3 kJ/mol  (loss of methane)